Lowest calculated barriers found (gas phase, electronic energies; reactants and products apart; closed-shell steps only)

{
  "reactant": "CCSC(F)(F)C(=O)F",
  "reactions_ev": [
    {
      "product": "CC=S.OC(F)=C(F)F",
      "barrier": 2.65,
      "reaction_energy": 2.24,
      "error": 0.03
    },
    {
      "product": "C=C.O=C(F)C(F)(F)S",
      "barrier": 3.02,
      "reaction_energy": 1.17,
      "error": 0.03,
      "type": "loss of ethylene"
    },
    {
      "product": "F.O=C1CCSC1(F)F",
      "barrier": 3.19,
      "reaction_energy": 0.17,
      "error": 0.03,
      "type": "loss of hydrogen fluoride"
    },
    {
      "product": "CCF.O=C(F)C(F)=S",
      "barrier": 3.26,
      "reaction_energy": 0.94,
      "error": 0.03
    },
    {
      "product": "OC1(F)CCSC1(F)F",
      "barrier": 3.54,
      "reaction_energy": -0.41,
      "error": 0.03
    }
  ]
}

* * *

{
  "reactant": "COCCC=C=O.O=CO",
  "reactions_ev": [
    {
      "product": "COCC/C=C(\\O)OC=O",
      "barrier": 0.53,
      "reaction_energy": -0.38,
      "error": 0.02,
      "type": "addition"
    },
    {
      "product": "COCCCC(=O)OC=O",
      "barrier": 0.55,
      "reaction_energy": -1.1,
      "error": 0.02,
      "type": "addition"
    },
    {
      "product": "COCCC(C=O)C(=O)O",
      "barrier": 1.81,
      "reaction_energy": -1.17,
      "error": 0.02
    }
  ]
}

* * *

{
  "reactant": "C=CC(C)=C=O.c1ccncc1",
  "reactions_ev": [
    {
      "product": "CC1=CC[C@H]2C=CN=C[C@H]2C1=O",
      "barrier": 1.59,
      "reaction_energy": -0.85,
      "error": 0.04,
      "type": "[4+2] cycloaddition"
    },
    {
      "product": "CC1=CC[C@H]2C=CC=N[C@H]2C1=O",
      "barrier": 1.68,
      "reaction_energy": -0.79,
      "error": 0.04,
      "type": "[4+2] cycloaddition"
    },
    {
      "product": "C/C=C(/C)C(=O)c1ccccn1",
      "barrier": 1.97,
      "reaction_energy": -1.26,
      "error": 0.04,
      "type": "addition"
    }
  ]
}